Isomers by computed energy, kcal/mol (gas phase, no zero-point energy; best shapes found)

isomer,energy
CC(=S)/C=C(/C)O,0.0
CC(=O)CC(C)=S,4.7 ± 0.5
CC(=O)/C=C(\C)S,5.7 ± 0.5
C=C(S)CC(C)=O,8.9 ± 0.5
C=C1CC(C)(O)S1,15.5 ± 0.5
CC1=CC(C)(O)S1,16.9 ± 0.5
C=C1CC(C)(S)O1,26.2 ± 0.5

isomer,energy
CC1OCC(=O)/C1=N\N,0.0
C[C@H]1OCC(=O)[C@@H]1N=N,9.7 ± 0.6
CC1OCC(O)=C1N=N,11.2 ± 0.6
C/C=C(\N=N)C(=O)CO,18.1 ± 0.6
C=COCC(=O)/C=N/N,21.4 ± 0.6
C[C@H]1OC=C([O-])[C@@H]1N=[NH2+],39.1 ± 2.1
CC1[OH+]CC([O-])=C1N=N,60.3 ± 0.6

isomer,energy
Cc1ccsc1CO,0.0
C=C1OCC(=S)C1C,22.2 ± 0.6
CC1C=COCC1=S,22.8 ± 0.6
C#CC(C)/C(S)=C\O,48.8 ± 0.6
C#CC(C)C(=S)CO,48.9 ± 0.6
CC1=C=CSC1CO,72.8 ± 0.6

isomer,energy
COc1ccc(CC([SiH3])=S)cc1,0.0
COC1=C[C@H]2SC([SiH3])=C[C@H]2C=C1,10.9 ± 0.8
COC1=CCC2=CC1[SiH2]C(=S)C2,41.9 ± 0.9
C/[O+]=C1\C=C=C(CC([SiH3])[S-])C=C1,66.2 ± 2.2

isomer,energy
CC[Si](C)(C)OS[O-],0.0
C[Si](C)(C)CS(=O)[O-],3.1 ± 0.6
C[Si](C)(C)/C=S(\[O-])O,28.0 ± 0.6
C[Si](C)(C)/C=S(/[O-])O,29.4 ± 0.6

isomer,energy
CC(=S)C#N,0.0
C=C(S)C#N,2.0 ± 0.4
[C-]#[N+]C(C)=S,19.0 ± 0.3
C=C([S-])C#[NH+],72.5 ± 2.0